Calculated start, saddle point and product (electronic energies, gas phase; ±0.5 kcal/mol)

C[C@H](S)N1CS[C@]1(F)Br → CC([S-])[NH+]1CSC1(F)Br ([1,3] hydrogen shift)

16
reactant, positions in Å
C -1.38 -1.14 0.29
C -0.33 -0.24 0.91
S -1.20 0.94 2.00
N 0.47 0.48 -0.06
C -0.04 1.13 -1.25
S 1.64 1.11 -1.99
C 1.74 0.09 -0.50
F 2.74 0.37 0.37
Br 1.99 -1.86 -0.86
H -1.88 -1.71 1.07
H -2.14 -0.56 -0.24
H -0.92 -1.84 -0.40
H 0.37 -0.82 1.50
H -0.09 1.56 2.43
H -0.73 0.53 -1.84
H -0.43 2.13 -1.07

16
transition state, 38.2 kcal/mol above the reactant
C -1.48 -1.13 0.26
C -0.44 -0.35 1.03
S -1.04 0.98 2.11
N 0.46 0.53 0.16
C -0.03 1.10 -1.12
S 1.68 1.34 -1.71
C 1.80 0.19 -0.32
F 2.73 0.46 0.60
Br 1.99 -1.68 -0.81
H -2.04 -1.72 0.98
H -2.18 -0.45 -0.23
H -1.03 -1.80 -0.47
H 0.26 -1.02 1.54
H 0.31 1.35 1.02
H -0.57 0.37 -1.71
H -0.61 2.01 -0.96

16
product, 33.2 kcal/mol relative to the reactant
C -1.28 -1.21 -0.36
C -0.70 -0.54 0.87
S -1.79 0.47 1.81
N 0.46 0.48 0.48
C -0.00 1.51 -0.50
S 1.16 0.88 -1.79
C 1.72 0.12 -0.26
F 2.73 0.80 0.34
Br 2.21 -1.72 -0.28
H -2.01 -1.93 0.01
H -1.83 -0.49 -0.97
H -0.54 -1.73 -0.97
H -0.14 -1.26 1.47
H 0.65 0.89 1.39
H -1.06 1.41 -0.71
H 0.25 2.51 -0.17

Bond lengths, start to saddle to product (Å; atoms in order): S3-H14 1.34, 1.78, 2.52; N4-H14 2.78, 1.20, 1.03


OC1BCN=N1 → BC1(O)CN=N1

11
reactant, positions in Å
O 0.18 1.78 -1.21
C -0.21 0.87 -0.22
B 0.88 -0.05 0.41
C 0.18 -1.44 0.39
N -1.08 -1.25 -0.40
N -1.26 -0.07 -0.74
H -0.61 2.18 -1.58
H -0.71 1.38 0.62
H 1.94 0.25 0.84
H 0.74 -2.26 -0.06
H -0.09 -1.80 1.39

11
transition state, 27.6 kcal/mol above the reactant
O 0.58 1.13 -1.39
C -0.09 0.62 -0.34
B 0.46 0.60 1.06
C -0.07 -1.10 -0.02
N -1.52 -0.89 -0.18
N -1.50 0.32 -0.56
H 0.13 0.90 -2.21
H -0.28 0.46 1.97
H 1.64 0.70 1.18
H 0.38 -1.47 -0.93
H 0.24 -1.67 0.85

11
product, 25.9 kcal/mol relative to the reactant
O 0.66 1.01 -1.31
C -0.02 0.40 -0.27
B 0.46 0.82 1.15
C -0.12 -1.18 -0.21
N -1.58 -0.94 -0.25
N -1.51 0.31 -0.43
H 0.30 0.70 -2.14
H -0.26 0.63 2.08
H 1.58 1.21 1.28
H 0.23 -1.64 -1.13
H 0.23 -1.74 0.66

Bond lengths, start to saddle to product (Å; atoms in order): C2-H8 1.11, 2.33, 2.37; B3-C4 1.56, 2.08, 2.49; C2-C4 2.43, 1.74, 1.58; B3-H8 2.16, 1.18, 1.19